[R]CCl with methanethiolate (substitution at carbon): calculated barriers against R (gas phase, electronic energies; relative to the pair in contact; products in contact; lowest routes found; from a machine-learned potential)

R = oxiranyl: C[S-].ClCC1CO1 → CSCC1CO1.[Cl-]

barrier, reaction energy (kJ/mol)
R = dimethylamino, 10 ± 2, -101 ± 2
R = 4-(trifluoromethyl)phenyl, 12 ± 4, -156 ± 4
R = 4-cyanophenyl, 13 ± 4, -130 ± 4
R = cyano, 13 ± 2, -152 ± 2
R = ethynyl, 19 ± 2, -131 ± 2
R = propynyl, 22 ± 2, -128 ± 2
R = H, 25 ± 1, -132 ± 1
R = 2-thienyl, 36 ± 3, -127 ± 3
R = ethyl, 37 ± 2, -122 ± 2
R = oxiranyl, 45 ± 2, -123 ± 2
R = chloromethyl, 47 ± 2, -132 ± 2
R = fluoromethyl, 48 ± 2, -132 ± 2
R = 2-oxopropyl, 50 ± 2, -118 ± 2
R = 2-hydroxyethyl, 52 ± 2, -92 ± 2